Isomers, calculated energies in kJ/mol (gas phase, no zero-point energy; best shapes found)

CCC(=O)C(=O)OOC < C/C=C(/O)C(=O)OOC < COO[C@]1(O)C(=O)[C@@H]1C
0, 19 ± 2, 188 ± 2

CCC(C)COP(=O)(O)OC < CCCCOP(=O)(OC)OC < COP1(O)(OC)OCCC1C < CO[PH]1(OC)OCCC(C)O1 < CCCCOP1(O)(OC)CO1
0, 50 ± 3, 183 ± 3, 240 ± 3, 249 ± 3

CC/N=C/N=C=C=C=O < CC/C=N/N=C=C=C=O < C/C=C/NN=C=C=C=O < O=C=C=C/N=N\C1CC1
0, 79 ± 3, 123 ± 3, 207 ± 3

S=C1C=CC(CCl)C1 < C[C@@H]1C=CC(=S)[C@@H]1Cl < Cl/C=C1\CC=CCS1 < C=C[C@H]1CC(=S)[C@@H]1Cl < C=CC1CC(S)=C1Cl < ClC1=C2CC1CCS2
0, 10 ± 2, 35 ± 2, 118 ± 2, 126 ± 2, 222 ± 2

OC(F)C(=S)C1CC1 < OC(F)(C=S)C1CC1 < O=CC(F)(S)C1CC1 < O[C@H]1S[C@@]1(F)C1CC1 < O/C(S)=C(/F)C1CC1 < O[C@@H](S)[C@]1(F)[C@H]2C[C@H]21
0, 18 ± 2, 24 ± 2, 47 ± 2, 54 ± 2, 122 ± 2

CSC(N)C=C=N < CSC(N)=C=CN < CSC(N)C#CN
0, 20 ± 2, 56 ± 2

N=C1C(=O)CP(N)C1O < N/N=C1\C(=O)CPC1O < NN[C@@H]1C(=O)C=P[C@H]1O < NN[C@]12C(=O)CP1[C@H]2O < NNC1=C(O)CP1C=O < N[NH+]=C=C([O-])C/P=C\O
0, 105 ± 3, 147 ± 3, 185 ± 3, 213 ± 3, 302 ± 3

C/C=C(/C)C/C=C1\CS1 < C[C@H]1CC#CCS[C@H]1C < C/C=C(/C)CC#CCS < CCC1(C)CC1=C=CS
0, 31 ± 3, 33 ± 3, 89 ± 3

CC(=O)OCC1(C)OC1=N < C[C@H]1OCOC2=N[C@]2(C)O1 < CC(=N)[C]OCOC(C)=O < CC(=O)OCOC1=C(C)N1
0, 134 ± 3, 186 ± 3, 218 ± 3

CC(=[OH+])C1C=C(C)CC1 < CC1=[O+]C[C@]2(C)CC[C@H]12 < CC(=O)C1CC[C+](C)C1 < C/C(O)=C1\CC[C+](C)C1 < C=C(C)C[CH+]CC(C)=O
0, 39 ± 2, 59 ± 2, 91 ± 2, 163 ± 2